Calculated relative energies of isomers, kcal/mol (gas phase, no zero-point energy; best shapes found; from a machine-learned potential)

isomer,energy
CC[C@@H]1[C@H](S)C=C(N)N1C,0.0
CC[C@@H]1[C@H]([S-])CC(N)=[N+]1C,9.2 ± 0.7
CCCN(C)/C(N)=C\C=S,10.1 ± 0.7
CCC1C(S)C=C([NH-])[NH+]1C,30.2 ± 0.7

---

isomer,energy
CC(N)C(=N)C=N,0.0
C[C@@H]1N[C@H](N)C1=N,10.9 ± 0.5
CC1=C(N)C(N)N1,16.8 ± 0.5
CC([C]N)/N=C/N,30.0 ± 0.5
CC([C]N)/N=C\N,31.1 ± 0.5
CC(C#N)N[CH-][NH3+],53.8 ± 0.5

---

isomer,energy
NC1=NNC=C=C1,0.0
C#C/C=C(/N)N=N,9.9 ± 0.5
N=C1C=C=CNN1,23.9 ± 0.6
NC1=C=C=CNN1,51.9 ± 0.6

---

isomer,energy
CC(=O)C1=COCCC1,0.0
C#CCCCOC(C)=O,21.6 ± 0.4
C=C1CC1COC(C)=O,26.6 ± 0.4
CC1(O)C=C=CCCO1,42.7 ± 0.4
C#CCCCOC(=C)O,50.4 ± 0.4

---

isomer,energy
C=C[C@H]1[BH2-][O+]=C(Cl)[C@@H]1C,0.0
B[C@@H]1C=CO[C@H](Cl)[C@@H]1C,13.5 ± 0.6
B/C=C/COC(Cl)C=C,32.1 ± 0.6

---

isomer,energy
S=C1NCSN1,0.0
SC1=NSCN1,6.2 ± 0.4
NSCN=C=S,6.7 ± 0.4
NCSN=C=S,8.2 ± 0.4
SC1=NCSN1,9.5 ± 0.4
C=[NH+]C(=S)N[S-],31.4 ± 0.5

---

isomer,energy
N#CC1CNNC1=O,0.0
N#CC1CNN=C1O,7.6 ± 0.6
N#CC1=C(O)NNC1,15.1 ± 0.6
N#CC1=C([O-])[NH2+]NC1,29.7 ± 0.6
N=C=CCNN=C=O,36.9 ± 0.6
N=C1C2CN1NC2=O,37.2 ± 0.6
O=C1NNCC12C=N2,40.4 ± 0.6
C=[NH+]N/C([O-])=C\C#N,48.7 ± 0.6
N#C[C@@H]1C(=O)[C@@H]1NN,53.0 ± 0.6

---

isomer,energy
C#CC(=O)N=C=S,0.0
C#CC(=O)SC#N,7.8 ± 0.5
N#CSC1=CC1=O,17.0 ± 0.5

---

isomer,energy
C[C@@H]1N[C@](C)(N)NO[C@H]1C,0.0
CC(=N)N[C@@H](C)[C@H](C)ON,6.3 ± 0.7
C/C(N)=N\[C@@H](C)[C@H](C)ON,9.2 ± 0.7
CC(=N)NO[C@@H](C)[C@H](C)N,9.3 ± 0.7
C[C@@H]1N[C@](C)([NH3+])[N-]O[C@H]1C,54.8 ± 0.7

---

isomer,energy
CC(=O)OCCB(O)O,0.0
CC(=O)OB(O)CCO,6.6 ± 0.6
C=C(O)OCCB(O)O,28.4 ± 0.6